Retro-[4+2] cycloaddition, calculated (gas phase, electronic energies; products apart; closed-shell steps only; machine-learned potential)

reaction energy, barrier in kJ/mol
- CCC1=C=C(C)C(CO)CC1 → C=C.CCC#C/C(C)=C\CO: +83 ± 2, 214 ± 2
- CC1=C(C)ONOC1 → C=C(C)C(C)=O.N=O: -12 ± 2, 78 ± 2
- C1=NCCCS1 → C=C.C=NC=S: +192 ± 2, 232 ± 2
- ClC1=C=COCS1 → C=S.O=CC#CCl: +53 ± 2, 108 ± 2
- C[C@@H]1CC=CO[C@H]1C → C/C=C/C.C=CC=O: +125 ± 2, 226 ± 1
- CC1=C=C(Cl)COP1N → C=C(Cl)C#CC.NP=O: -18 ± 3, 61 ± 3
- ClC1=C=COCS1 → C#CC(=S)Cl.C=O: +18 ± 2, 96 ± 2
- CC1(C)[C@@H](O)[C@H]2C=C[C@]1(O)N2 → CC(C)=CO.Oc1ccc[nH]1: +34 ± 3, 190 ± 3
- CC1(Cl)C=COCC1 → C/C(Cl)=C/C=O.C=C: +131 ± 2, 262 ± 2
- CC1(C)CSC=C(NS)N1O → C=C(C)C.O/N=C(/C=S)NS: +97 ± 4, 184 ± 4
- BC1=NOCCC1=C=O → BC(=C=C=O)N=O.C=C: +303 ± 9, 338 ± 9
- C=C1C=C(C)NCC1 → C=C.C=C=CC(C)=N: +228 ± 2, 331 ± 2